Easiest reactions found, calculated (gas phase, electronic energies; relative to separate molecules; from a machine-learned potential, ±0.9 kcal/mol)

Reactant: C=N/C(N)=N/C.CC=C=C(N)S
Product: C/C=C1/N(C)C(N)=NCC1(N)S
Barrier: 24 kcal/mol
Reaction energy: -51 kcal/mol